Loss of hydrogen fluoride, calculated (electronic energies, gas phase; relative to separate molecules; closed-shell steps only)

barrier in kJ/mol
CCC(N)(F)C(Cl)=C=NO>>C/C=C(\N)C(Cl)=C=NO.F  197 ± 3
O/C(F)=C\F>>F.OC#CF  380 ± 1
CC[C@@](F)(Cl)[C@H](C)F>>C=CC(F)(Cl)CC.F  264 ± 2
CCC(N)(F)C(Cl)=C=NO>>CCC(=N)C(Cl)=C=NO.F  172 ± 3
C=C1S[C@@H](C)N(C)N[C@@]1(C)F>>C=C1SC(C)N(C)N=C1C.F  152 ± 3
N[C@@]12CN[C@@H]1S2.OC1(F)CPC1>>F.N[C@@]12CN[C@@H]1S2.O=C1CPC1  57 ± 4
CC1=CNCCC1F>>CC1=CNCC=C1.F  214 ± 2
CN[C@@H](F)[C@@H](F)CO>>C/N=C/C(F)CO.F  200 ± 2
CNC[C@@]1(Br)NN[C@@H]1F>>CNCC1(Br)C=NN1.F  224 ± 3
C[C@@H](O)C[C@H](F)CO>>CC(O)C/C=C/O.F  271 ± 2
C=C[C@@H](F)C[C@@H](C)OC>>C=C/C=C/C(C)OC.F  251 ± 3
FC=C=CC1CC1>>C#CC=C1CC1.F  325 ± 2
CCNOC(=O)F>>F.O=C1CCNO1  347 ± 2
CNSC(C)C(C)(C)F>>CNSC(C)=C(C)C.F  245 ± 3
C=C(CC)/C(Cl)=C(/O)F>>C=C(CC)C(Cl)=C=O.F  228 ± 3